Loss of methane: 14 computed examples (electronic energies, gas phase; products apart; closed-shell steps only)

reaction energy, barrier in kcal/mol
C#CC(=S)/C=C(C)/N=C\S>>C.C#CC(=S)C=C=NC=S  28.4 ± 0.7  71.1 ± 0.7
CSC1=C(S)OCN1>>C.S=C1NCOC1=S  -7.2 ± 0.6  53.5 ± 0.6
CC[C@@H](C)[C@@H]1CO[C@@H](C)C1>>C.CC[C@@H](C)[C@H]1C=COC1  19.8 ± 0.4  115.9 ± 0.4
CC1=N[C@@H](C)O[C@@H]1C>>C.Cc1coc(C)n1  1.6 ± 0.6  72.8 ± 0.6
C=C=C(C)/C(N)=C/CC>>C.C=C=C(C)C(=N)C=C  18.3 ± 0.6  71.6 ± 0.6
C[C@@H]1C=C(N)C(=O)[C@](C)(O)C1>>C.CC1C=C(N)C(=O)C(=O)C1  18.3 ± 0.8  94.7 ± 0.8
CCO[SiH2]C(C)O>>C.CCO[SiH2]C=O  16.7 ± 0.5  87.4 ± 2.1
CN1CC(F)C(C)(C)C1=O>>C.C=C1C(=O)N(C)CC1F  24.0 ± 0.7  88.9 ± 2.1
C=C=C1O[C@@](C)(S)N=N[C@H]1O>>C.C=C=C1OC(S)=NN=C1O  -6.0 ± 0.8  67.7 ± 0.8
CC(=O)NC1CCC(=O)N1>>C.O=C=NC1CCC(=O)N1  17.1 ± 0.7  86.5 ± 0.7
C[Si@@H]1CCC(C)(C)[C@H]1Cl>>C.C=C1CC[Si@@H](C)[C@@H]1Cl  21.3 ± 0.6  92.7 ± 2.1
COCC(=S)B1OCC(N)O1>>C.NC1COB(C(=S)C=O)O1  7.0 ± 0.8  91.6 ± 2.1
C/C=C(/CC)[SiH](C)S>>C.C/C=C(/CC)[SiH]=S  22.0 ± 0.6  55.9 ± 0.6
CCC1(C)[NH2+]/C1=C(\N)[O-]>>C.CCC1=C(C(N)=O)N1  14.4 ± 0.7  72.7 ± 0.7